Calculated reactions, lowest barriers found (gas phase, no zero-point energy; products apart; from a machine-learned potential)

**CO[C@@](C)(Br)[C@@H]1O[C@@H]1C**

| product | barrier (kJ/mol) | reaction energy (kJ/mol) |
|---|---|---|
| Br.C=C(OC)[C@@H]1O[C@@H]1C | 145 ± 3 | 86 ± 3 |
| COC(C)(Br)CC(C)=O | 261 ± 9 | -119 ± 3 |
| C=C[C@@H](O)[C@](C)(Br)OC | 274 ± 3 | -42 ± 3 |
| CCC(=O)C(C)(Br)OC | 290 ± 9 | -111 ± 3 |
| CO[C@]1(Br)C[C@@H]1[C@@H](C)O | 324 ± 3 | -6 ± 3 |
| C=C(Br)[C@@H]1O[C@@H]1C.CO | 325 ± 3 | 82 ± 3 |